Computed reactions, easiest found (gas phase, no zero-point energy; relative to the pair in contact; products in contact; ±1.8 kJ/mol)

# C=[N+]([O-])[O-].COC(=O)C1CS1
* COC(=O)C(C[S-])C[N+](=O)[O-], ΔE -123 kJ/mol   barrier 43 kJ/mol
* COC(=O)C([S-])CC[N+](=O)[O-], ΔE -134 kJ/mol   barrier 48 kJ/mol

---

# F.[C-]#CC1=CC1
* F/C=[C-]\C1=CC1, ΔE 56 kJ/mol   barrier 95 kJ/mol  (addition)
* C#CC1=CC1.[F-], ΔE 80 kJ/mol   barrier 120 kJ/mol  (hydrogen transfer between molecules)
* C#CC1=[C-]C1.F, ΔE 26 kJ/mol   barrier 120 kJ/mol